Calculated reactions (gas phase, no zero-point energy; closed-shell steps only)

reaction, barrier (kcal/mol)
CCSC/C(C)=N/O -> C=[S+]CC.CC#N.[OH-] | 74.8 ± 2.1
CCSC/C(C)=N/O -> C.CCSCC#[N+][O-] | 78.5 ± 0.6
CCSC/C(C)=N/O -> CCSCC#N.CO | 101.2 ± 0.7